Loss of ethane: 6 computed examples (gas phase, electronic energies; products apart; closed-shell steps only)

(barrier, reaction energy; kJ/mol)
CC/N=N\C(C)(C)CC → C/C=N/N=C(C)C.CC: 305 ± 3, -19 ± 3
CCC(=N)/N=N\C → C=NN=C=N.CC: 328 ± 9, 55 ± 2
CCC(=O)CC1NCN=C1O → CC.O=C1CC2NCN=C2O1: 335 ± 3, 56 ± 3
CCOCC(=O)C(C)(C)N=O → CC.CC(C)(N=O)C(=O)C=O: 366 ± 3, 32 ± 3
CCC1=C(C)NC1CC → CC.CCC1=C(C)N=C1: 382 ± 9, 209 ± 3
CCC(N)(N)COC → CC.COCC(=N)N: 413 ± 2, 39 ± 2